Computed reactions, easiest found (gas phase, no zero-point energy; products apart; closed-shell steps only)

Reactant: CC#CC1(CC)CCP1C
Product: C=PCCC(=C=CC)CC
Barrier: 36 ± 1 kcal/mol
Reaction energy: 10 ± 1 kcal/mol

Reactant: CC#CC1(CC)CCP1C
Product: C=C.CC#C/C(CC)=P\C
Barrier: 64 ± 2 kcal/mol
Reaction energy: 28 ± 1 kcal/mol

Reactant: C/C(CBr)=C1\CC1C
Product: C=C(CBr)/C(C)=C\C
Barrier: 57 ± 2 kcal/mol
Reaction energy: -14 ± 1 kcal/mol

Reactant: CC#CN(O)CC
Product: CCN=C=C(C)O
Barrier: 48 ± 2 kcal/mol
Reaction energy: -42 ± 1 kcal/mol

Reactant: CC#CN(O)CC
Product: C=C.CC=C=NO
Barrier: 49 ± 1 kcal/mol
Reaction energy: 9 ± 1 kcal/mol

Reactant: CC#CN(O)CC
Product: C=C.CC#CNO
Barrier: 78 ± 1 kcal/mol
Reaction energy: 25 ± 1 kcal/mol

Reactant: CC#CN(O)CC
Product: CC#CN(C)CO
Barrier: 85 ± 2 kcal/mol
Reaction energy: -30 ± 1 kcal/mol

Reactant: CC#CN(O)CC
Product: C#CC.CCN=O
Barrier: 92 ± 2 kcal/mol
Reaction energy: 17 ± 1 kcal/mol

Reactant: CSCC(C)C(=N)O
Product: CSCC(C)C(N)=O
Barrier: 34 ± 1 kcal/mol
Reaction energy: -13 ± 1 kcal/mol

Reactant: CSCC(C)C(=N)O
Product: CSCC(C)C#N.O
Barrier: 63 ± 1 kcal/mol
Reaction energy: 8 ± 1 kcal/mol

Reactant: CSCC(C)C(=N)O
Product: C=C(C)C(=N)O.CS
Barrier: 72 ± 1 kcal/mol
Reaction energy: 19 ± 1 kcal/mol

Reactant: CSCC(C)C(=N)O
Product: CSC/C(C)=C(/N)O
Barrier: 74 ± 1 kcal/mol
Reaction energy: 7 ± 1 kcal/mol

Reactant: CSCC(C)C(=N)O
Product: CSCC(C)=C=N.O
Barrier: 82 ± 1 kcal/mol
Reaction energy: 34 ± 1 kcal/mol

Reactant: CSCC(C)C(=N)O
Product: CCCSC.N=C=O
Barrier: 85 ± 1 kcal/mol
Reaction energy: 4 ± 1 kcal/mol

Reactant: CSCC(C)C(=N)O
Product: CCCSC.N#CO
Barrier: 103 ± 2 kcal/mol
Reaction energy: 29 ± 1 kcal/mol

Reactant: C=CC(C)(C)CC(C)=S
Product: C=C1CC(C)(C)C(C)S1
Barrier: 41 ± 1 kcal/mol
Reaction energy: -20 ± 1 kcal/mol

Reactant: C=CC(C)(C)CC(C)=S
Product: C=C1CC(C)(C)CCS1
Barrier: 43 ± 1 kcal/mol
Reaction energy: -19 ± 1 kcal/mol

Reactant: C=CC(C)(C)CC(C)=S
Product: C=C(C)S.C=CC(=C)C
Barrier: 45 ± 1 kcal/mol
Reaction energy: 22 ± 1 kcal/mol

Reactant: C=CC(C)(C)CC(C)=S
Product: CC1=CC(C)(C)C(C)S1
Barrier: 49 ± 1 kcal/mol
Reaction energy: -21 ± 1 kcal/mol

Reactant: C=CC(C)(C)CC(C)=S
Product: C=C(C)S.C=C=C(C)C
Barrier: 58 ± 1 kcal/mol
Reaction energy: 36 ± 1 kcal/mol

Reactant: C=CC(C)(C)CC(C)=S
Product: C=CC(C)(C)CC(=C)S
Barrier: 60 ± 1 kcal/mol
Reaction energy: 5 ± 1 kcal/mol

Reactant: CC(=N)C(C)(N)SN
Product: C=C(N)C(C)(N)SN
Barrier: 71 ± 1 kcal/mol
Reaction energy: 3 ± 1 kcal/mol

Reactant: CC(=N)C(C)(N)SN
Product: C.CC(=N)C(=N)SN
Barrier: 102 ± 1 kcal/mol
Reaction energy: 8 ± 1 kcal/mol